Loss of hydrogen sulfide: 12 computed examples (gas phase, no zero-point energy; products apart; closed-shell steps only; from a machine-learned potential, ±0.6 kcal/mol)

reaction energy, barrier in kcal/mol
CCC(C)(S)N(C)N>>C/C=C(/C)N(C)N.S  25.1  41.9
COCOC(=C=N)CS>>C=C(C#N)OCOC.S  -9.1  42.2
C/C=C1/[C@@H](O)CC(=O)[C@]1(O)S>>C/C=C1\C(=O)C(=O)CC1O.S  14.4  45.3
C[C@@H]1C=C[C@@H](S)C1>>CC1=CC=CC1.S  15.1  47.1
C[C@@](O)(S)[C@@H](N)ON>>CC(=O)C(N)ON.S  13.4  52.7
C[C@@]1(CO)CC[C@H](S)S1>>CC1(CO)CC=CS1.S  19.1  59.8
C[C@@H](P)[C@H](N)[C@](C)(S)PF>>C/C(=P/F)[C@@H](N)[C@@H](C)P.S  15.6  63.7
C=NCC(C)(C)S>>C=NCC(=C)C.S  22.9  67.8
C=NCC(C)(C)S>>C=NC=C(C)C.S  16.4  68.2
CCC(=O)C1=NCCC(S)C1>>CCC(=O)C1=NCCC=C1.S  19.0  69.4
CCOC([SiH3])C(=S)S>>CCOC([SiH3])=C=S.S  29.3  69.7
CC1(S)CNNCN1>>CC1=CNNCN1.S  18.4  76.3